Reactions found by calculation (gas phase, no zero-point energy; products apart)

reactant: C=[C:1]=C(C=N)/C=[CH:2]/N
product: C=[C:1]1C(C=N)=C[CH:2]1N
bonds: formed C1-C2
reaction energy: 0 ± 1 kcal/mol
barrier: 31 ± 1 kcal/mol

reactant: N=CC(=C=[CH2:1])/C=[CH:2]/N
product: N=C/C(C#[CH:1])=C/[CH2:2]N
bonds: broken C1-H3; formed C2-H3
reaction energy: 6 ± 1 kcal/mol
barrier: 53 ± 1 kcal/mol

reactant: N=CC(=[C:2]=[CH2:1])/[CH:3]=C/[NH2:4]
product: N=CC1=[C:2]([CH3:1])[CH:3]1C=[NH:4]
bonds: broken N4-H5; formed C1-H5, C2-C3
reaction energy: 16 ± 1 kcal/mol
barrier: 70 ± 1 kcal/mol

reactant: C=[C:1]=C([CH:2]=[NH:3])/[CH:4]=C/N
product: C=[C:1]1C(=[C:4]=CN)[CH:2]1[NH2:3]
bonds: broken C4-H5; formed C1-C2, N3-H5
reaction energy: 38 ± 1 kcal/mol
barrier: 71 ± 1 kcal/mol

* * *

reactant: NOC1=N[CH2:1][CH2:2]1
product: NOC(N=[CH2:1])=[CH2:2]
bonds: broken C1-C2
reaction energy: 4 ± 1 kcal/mol
barrier: 39 ± 1 kcal/mol

reactant: C1C[N:3]=C1[O:2][NH2:1]
product: C1C[N:3]([NH2:1])C1=[O:2]
bonds: broken N1-O2; formed N1-N3
reaction energy: -36 ± 1 kcal/mol
barrier: 44 ± 2 kcal/mol

reactant: NO[C:1]1=[N:2][CH2:3][CH2:4]1
product: NO[C:1]#[N:2].[CH2:3]=[CH2:4]
bonds: broken C1-C4, N2-C3
reaction energy: 21 ± 1 kcal/mol
barrier: 61 ± 2 kcal/mol